[R]C=N with hydrazine (addition): calculated barriers against R (gas phase, no zero-point energy; relative to separate molecules; closed-shell steps only; lowest routes found; ±0.5 kcal/mol)

R = cyanomethyl: N#CCC=N.NN → N#CCC(N)NN

barrier, reaction energy (kcal/mol)
- cyanomethyl  35.8  -23.1
- fluoromethyl  38.1  -21.8
- isopropyl  38.4  -18.5
- chloromethyl  34.8  -22.6
- acetyl  39.0  -21.5
- H  40.6  -21.4
- dimethylamino  45.4  -10.0
- methoxymethyl  38.9  -21.1